Loss of propene, calculated (gas phase, no zero-point energy; products apart; closed-shell steps only; machine-learned potential, ±0.6 kcal/mol)

reaction energy in kcal/mol
C=CCP(C=C)NC → C=C/P=N/C.C=CC: +26.6
C=CCCC(O)NC → C=C(O)NC.C=CC: +15.8
CC(Cl)C[SiH](C)C → C=CC.C[SiH](C)Cl: -6.5
C=C(O)SCCC → C=C(O)S.C=CC: +23.9
CC/C=C(\O)SCCC → C=CC.CCCC(O)=S: +8.9
CC(C)C(N)(CN)C(F)=S → C=CC.NC/C(N)=C(/F)S: +27.9